Addition, calculated (gas phase, electronic energies; relative to separate molecules; closed-shell steps only; from a machine-learned potential)

barrier, reaction energy in kcal/mol
- C=[O+][O-].FCS → [O-]OC[SH+]CF: 3.8 ± 0.4, 1.0 ± 0.4
- CSC(C)=O.O[C@H]1C(=S)[C@@H]1Cl → CS[C@](C)(O)SC1=C(Cl)[C@H]1O: 30.1 ± 0.8, 1.9 ± 0.8
- C#CC(C)CS.ClC1=CSC1 → CC(=C=C[C@H]1SC[C@@H]1Cl)CS: 31.0 ± 0.8, -33.4 ± 0.8
- CC(=O)OC(=O)CO.NO → CC(=O)OC(O)(CO)ON: 34.5 ± 0.7, -12.1 ± 0.7
- CC(=O)OC(=O)CF.O → CC(O)(O)OC(=O)CF: 34.8 ± 0.6, -10.9 ± 0.6
- C1=CC2=C(CS2)O1.CC1=C(P)C1C → CC1=C(P[C@H]2COC3=C2SC3)[C@@H]1C: 40.6 ± 2.2, -16.1 ± 0.9
- CC(=O)O.CS(=O)CF → [CH2-][S+](CF)OC(C)(O)O: 43.3 ± 0.6, 29.4 ± 0.6
- C#N.CC(=O)OC(C)=O → C=C(OC=N)OC(C)=O: 44.3 ± 0.6, 14.0 ± 0.6
- C=C(C)C(O)S.N#CC1SCS1 → C[C@H](CN=C=C1SCS1)[C@@H](O)S: 44.3 ± 0.9, 6.7 ± 0.8
- C1=CCC=C1.OCCF → O[C@H](CF)[C@H]1C=CCC1: 54.3 ± 2.1, -21.0 ± 0.6
- C=COC.NC(=O)CF → COCCNC(=O)CF: 75.2 ± 0.6, -16.6 ± 0.6
- C=CNSNC.C=CPC(C)Cl → C=CP(CCNSNC)C(C)Cl: 75.4 ± 0.9, -22.8 ± 0.8
- CC(=O)OC(=O)COC(F)(F)F.CS → CC(O)(CS)OC(=O)COC(F)(F)F: 81.4 ± 1.0, -10.4 ± 1.0
- C=CO.FCOC(F)(F)F → C[C@H](O)[C@H](F)OC(F)(F)F: 87.7 ± 0.7, -27.7 ± 0.7
- CCF.O=CO → OCOCCF: 110.5 ± 0.5, 13.3 ± 0.4